Calculated reactions, lowest barriers found (gas phase, no zero-point energy; products apart; closed-shell steps only; machine-learned potential)

# C[C@H]1ON2[C@H](Cl)[C@@]12C
* CC1=NC1Cl.CC=O, barrier 143 ± 9 kJ/mol, reaction energy -95 ± 2 kJ/mol  (retro-[2+2] cycloaddition)

---

# C[C@H]1NC[C@](CO)(SN)[C@@H]1Cl
* CC1=CC(CO)(SN)CN1.Cl, barrier 227 ± 3 kJ/mol, reaction energy 48 ± 3 kJ/mol  (loss of hydrogen chloride)
* C=O.C[C@H]1NC[C@H](SN)[C@@H]1Cl, barrier 402 ± 3 kJ/mol, reaction energy 97 ± 3 kJ/mol  (loss of formaldehyde)

---

# C[C@H]1C/C(=C(\N)F)[C@@H](CN)C1
* C[C@H]1CC(=C=N)[C@@H](CN)C1.F, barrier 230 ± 3 kJ/mol, reaction energy 84 ± 3 kJ/mol  (loss of hydrogen fluoride)

---

# CC(C)N(N)C(O)/C=N/O
* CC(C)N(N)C(O)C#N.O, barrier 294 ± 3 kJ/mol, reaction energy -108 ± 3 kJ/mol  (loss of water)

---

# CN[C@H]([C@@H](C)NC)[C@H]1[BH2-][NH2+]1
* CN[C@H](C)[C@H](CBN)NC, barrier 203 ± 3 kJ/mol, reaction energy -156 ± 3 kJ/mol
* [BH3-]/[NH+]=C/[C@H](NC)[C@@H](C)NC, barrier 219 ± 3 kJ/mol, reaction energy 21 ± 3 kJ/mol

---

# N=C(O)C=O
* NC(=O)C=O, barrier 167 ± 1 kJ/mol, reaction energy -45 ± 2 kJ/mol  ([1,3] hydrogen shift)
* O=C1NC1O, barrier 168 ± 1 kJ/mol, reaction energy 126 ± 2 kJ/mol
* N[C]O.[C-]#[O+], barrier 284 ± 2 kJ/mol, reaction energy 117 ± 1 kJ/mol  (loss of carbon monoxide)
* N=C=O.[C-]#[O+].[H][H], barrier 288 ± 2 kJ/mol, reaction energy 62 ± 2 kJ/mol
* N#CC=O.O, barrier 295 ± 1 kJ/mol, reaction energy 76 ± 1 kJ/mol  (loss of water)